Computed reactant, transition state and product (gas phase, electronic energies; from a machine-learned potential, ±3 kJ/mol)

CC[B-]1(C)[SH+]N=C1NC → CCB(C)S.CNC#N (retro-[2+2] cycloaddition)

Start (Å)
C -1.681 0.911 1.509
C -1.186 -0.526 1.307
B -0.583 -0.721 -0.158
C -1.572 -0.640 -1.402
C 0.936 -0.253 -0.375
N 1.741 -1.299 -0.380
S 0.551 -2.556 -0.242
N 1.443 0.976 -0.530
C 2.858 1.205 -0.743
H -2.442 1.175 0.775
H -0.861 1.626 1.410
H -2.114 1.054 2.499
H -0.447 -0.756 2.081
H -2.022 -1.216 1.458
H -1.897 0.396 -1.539
H -2.474 -1.234 -1.244
H -1.120 -0.953 -2.345
H 0.641 -2.836 1.073
H 0.806 1.746 -0.574
H 3.434 0.840 0.105
H 3.202 0.678 -1.633
H 3.029 2.269 -0.863

Saddle point (Å), 130 kJ/mol above the start
C -1.551 0.843 1.465
C -1.052 -0.594 1.314
B -0.485 -0.995 -0.124
C -1.307 -0.705 -1.462
C 1.017 -0.241 -0.346
N 1.666 -1.289 -0.391
S -0.059 -2.931 -0.168
N 1.293 1.062 -0.413
C 2.638 1.530 -0.701
H -2.270 1.095 0.684
H -0.730 1.559 1.413
H -2.044 0.998 2.425
H -0.321 -0.819 2.096
H -1.883 -1.292 1.481
H -1.528 0.356 -1.602
H -2.262 -1.236 -1.388
H -0.803 -1.065 -2.360
H 0.466 -3.049 1.056
H 0.518 1.693 -0.479
H 3.309 1.268 0.115
H 3.015 1.086 -1.622
H 2.617 2.610 -0.806

Product (Å), -59 kJ/mol from the start
C -1.600 0.282 1.460
C -1.239 -1.202 1.432
B -1.106 -1.857 0.006
C -1.433 -1.090 -1.325
C 1.723 0.644 -0.175
N 1.783 -0.452 0.205
S -0.647 -3.586 -0.162
N 1.668 1.928 -0.552
C 2.928 2.550 -0.964
H -2.529 0.478 0.925
H -0.818 0.883 0.996
H -1.725 0.644 2.480
H -0.299 -1.367 1.965
H -1.990 -1.773 1.990
H -0.888 -0.144 -1.357
H -2.495 -0.827 -1.337
H -1.212 -1.647 -2.233
H -0.482 -3.870 1.136
H 0.880 2.132 -1.146
H 3.649 2.438 -0.160
H 3.335 2.110 -1.874
H 2.745 3.609 -1.122

Changing bonds at start, saddle and product (Å; atoms numbered as listed): B3–C5 1.60, 1.70, 3.78; N6–S7 1.74, 2.39, 3.98